Computed reactions, easiest found (gas phase, electronic energies; products apart)

Reactions of CC(=C=O)NCCN
1. C=CN.CC(=N)C=O; reaction energy +3 ± 2 kJ/mol, Ea = 228 ± 2 kJ/mol
2. CC#CO.N=CCN; reaction energy +154 ± 2 kJ/mol, Ea = 259 ± 2 kJ/mol
3. C=CNC(C)=C=O.N; reaction energy +40 ± 2 kJ/mol, Ea = 321 ± 2 kJ/mol
4. C=N.CNC(C)=C=O; reaction energy +99 ± 2 kJ/mol, Ea = 453 ± 2 kJ/mol

* * *

Reactions of C/C=C1\NC(C)(O)CO1
1. CCC(=N)OCC(C)=O; reaction energy -27 ± 3 kJ/mol, Ea = 177 ± 3 kJ/mol
2. C/C=C1\N=C(C)CO1.O; reaction energy +30 ± 3 kJ/mol, Ea = 229 ± 3 kJ/mol
3. CC=C=NC(C)(O)CO; reaction energy +78 ± 3 kJ/mol, Ea = 320 ± 3 kJ/mol

* * *

Reactions of CCC1=CONC(C)=N1
1. CC/C(C=O)=N/C(C)=N; reaction energy -139 ± 3 kJ/mol, Ea = 72 ± 3 kJ/mol

* * *

Reactions of C/N=C(/C(C)C)C(C)(Cl)CO
1. C=C(CO)/C(=N\C)C(C)C.Cl; reaction energy +66 ± 3 kJ/mol, Ea = 192 ± 3 kJ/mol
2. C=N/C(=C(\C)CO)C(C)C.Cl; reaction energy +67 ± 3 kJ/mol, Ea = 226 ± 3 kJ/mol
3. CN[C@@]1(C(C)C)OC[C@]1(C)Cl; reaction energy +19 ± 3 kJ/mol, Ea = 260 ± 3 kJ/mol
4. C/N=C/C(C)(Cl)CO.C=CC; reaction energy +66 ± 3 kJ/mol, Ea = 327 ± 3 kJ/mol
5. C/N=C(/C(C)C)C(C)Cl.C=O; reaction energy +70 ± 3 kJ/mol, Ea = 400 ± 9 kJ/mol